Easiest computed reactions found for CN(C)/C=C/CCl, by partner (electronic energies, gas phase; relative to separate molecules; closed-shell steps only; from a machine-learned potential, ±0.03 eV)

| partner | products | barrier (eV) | reaction energy (eV) |
|---|---|---|---|
| methanol | COC(CCCl)N(C)C | 1.72 | -0.60 |
| hydroxylamine | CN(C)C(CCCl)NO | 1.96 | -0.72 |
| isoprene | CC1=CC[C@@H](CCl)[C@H](N(C)C)C1 | 1.13 | -1.66 |
| formonitrile oxide | CN(C)[C@@H]1ON=C[C@H]1CCl | 0.59 | -1.97 |
| N,N-dimethylvinylamine | C[C@@H]([C@H](/C=C/Cl)N(C)C)N(C)C | 1.85 | -0.46 |
| ozone | CN(C)[C@@H]1OOO[C@H]1CCl | -0.06 | -2.42 |